Easiest reactions found, calculated (gas phase, no zero-point energy; products apart, ions in contact; closed-shell steps only; machine-learned potential)

reaction, barrier, reaction energy (kcal/mol)
NC(=O)CCC(Br)CC(=O)O>>N=C(O)CCC(Br)CC(=O)O  46.9 ± 0.8  12.3 ± 0.8
NC(=O)CCC(Br)CC(=O)O>>NC(=O)CCC(Br)C=C(O)O  73.7 ± 0.8  22.9 ± 0.8
NC(=O)CCC(Br)CC(=O)O>>CC(Br)CCC(N)=O.O=C=O  76.5 ± 0.8  -7.3 ± 0.8
NC(=O)CCC(Br)CC(=O)O>>N.O=C=CCC(Br)CC(=O)O  77.4 ± 0.8  39.2 ± 0.8
NC(=O)CCC(Br)CC(=O)O>>CCC(Br)CC(=O)O.N=C=O  86.2 ± 0.8  15.8 ± 0.8
CC#CC(Br)CCN>>Br.CC#C/C=C/CN  47.5 ± 0.6  17.7 ± 0.6
CC#CC(Br)CCN>>CC(Br)=C=CCCN  47.7 ± 2.1  2.0 ± 0.6
CC#CC(Br)CCN>>Br.C=C=C=CCCN  54.1 ± 0.6  30.5 ± 0.6
CC#CC(Br)CCN>>C=CN.CC=C=CBr  57.0 ± 0.6  24.1 ± 0.6
CC#CC(Br)CCN>>C[C@@H]1[C-]2[Br+][C@@H]2C[C@@H]1N  65.6 ± 2.1  38.8 ± 0.6
CC#CC(Br)CCN>>C=CC(Br)C#CC.N  71.9 ± 0.6  16.5 ± 0.6
CC#CC(Br)CCN>>CC1=CC(Br)CCN1  81.3 ± 0.6  -36.3 ± 0.6
NCCC(Br)C1CCC1>>Br.NCCC=C1CCC1  55.2 ± 0.7  23.3 ± 0.7
NCCC(Br)C1CCC1>>C=N.CC(Br)C1CCC1  107.2 ± 0.6  22.0 ± 0.6
C#CC(Br)CCOC(F)(F)F>>FC(F)(F)OCCC=C=CBr  51.1 ± 2.1  -0.9 ± 0.8
C#CC(Br)CCOC(F)(F)F>>Br.C#C/C=C\COC(F)(F)F  55.5 ± 2.1  16.8 ± 0.8
C#CC(Br)CCOC(F)(F)F>>FC(F)(F)OCCC1C=C1Br  64.3 ± 2.1  19.0 ± 0.8
C#CC(Br)CCOC(F)(F)F>>FC(F)(F)/C=C1\OCCC1Br  102.0 ± 0.8  -26.9 ± 0.8
NC(Br)CCS>>[Br-].[NH2+]=CCCS  23.1 ± 0.4  10.8 ± 0.5
NC(Br)CCS>>Br.N/C=C/CS  28.3 ± 0.4  21.4 ± 0.4
NC(Br)CCS>>C=CC(N)Br.S  74.9 ± 0.4  21.5 ± 0.4
O=CC(Br)CCOC(F)(F)F>>Br.O=C/C=C/COC(F)(F)F  62.4 ± 0.8  20.0 ± 0.8
O=CC(Br)CCOC(F)(F)F>>O/C=C(/Br)CCOC(F)(F)F  72.2 ± 0.8  7.7 ± 0.8
O=CC(Br)CCOC(F)(F)F>>C=O.FC(F)(F)OC/C=C/Br  80.6 ± 0.8  34.3 ± 0.8
CC(C)C(Br)CCOC(F)(F)F>>Br.CC(C)/C=C/COC(F)(F)F  54.2 ± 0.8  22.4 ± 0.9
CC(C)C(Br)CCOC(F)(F)F>>Br.CC(C)=CCCOC(F)(F)F  55.5 ± 0.9  19.8 ± 0.9
CC(C)C(Br)CCOC(F)(F)F>>C=CC(Br)C(C)C.OC(F)(F)F  65.0 ± 0.8  15.8 ± 0.8
C=CCCCCBr>>C=CC.C=CCBr  58.1 ± 0.5  24.2 ± 0.5
C=CCCCCBr>>Br.C=CCCC=C  58.3 ± 0.6  21.8 ± 0.5
C=CCCCCBr>>Br.C1C[C@@H]2C[C@@H]2C1  67.7 ± 0.6  9.0 ± 0.6
C=CCCCCBr>>BrCCCC1CC1  76.1 ± 2.1  5.3 ± 0.5
C=CCCCCBr>>BrCC1CCCC1  101.7 ± 0.6  -16.1 ± 0.5